Easiest reactions found, calculated (electronic energies, gas phase; products apart; closed-shell steps only; ±2 kJ/mol)

{
 "reactant": "C=CCCN(C)C=O",
 "reactions_kj_mol": [
  {
   "product": "CN1CC=CCC1O",
   "barrier": 237,
   "reaction_energy": 14
  },
  {
   "product": "C/N=C/O.C=CC=C",
   "barrier": 244,
   "reaction_energy": 119,
   "type": "loss of butadiene"
  },
  {
   "product": "C=CCC=O.C=NC",
   "barrier": 258,
   "reaction_energy": 156
  },
  {
   "product": "C/N=C\\O.C=CC=C",
   "barrier": 300,
   "reaction_energy": 134,
   "type": "loss of butadiene"
  },
  {
   "product": "CN1CC=CCOC1",
   "barrier": 323,
   "reaction_energy": 84
  },
  {
   "product": "CN1CCCCC1=O",
   "barrier": 340,
   "reaction_energy": -100
  },
  {
   "product": "C=C1CCN(C)C1O",
   "barrier": 340,
   "reaction_energy": 27
  },
  {
   "product": "C=CC=C.CNC=O",
   "barrier": 363,
   "reaction_energy": 71,
   "type": "loss of butadiene"
  },
  {
   "product": "C=CCC.CN=C=O",
   "barrier": 382,
   "reaction_energy": 42
  },
  {
   "product": "CC1CCN(C=O)C1",
   "barrier": 386,
   "reaction_energy": -79
  }
 ]
}